Calculated start, saddle point and product (gas phase, electronic energies; machine-learned potential, ±1.5 kcal/mol)

C[C@@]1(N)OOON(Cl)[C@]1(O)Br → C[C@@](N)(O[O-])[C@@](O)(Br)[N+](=O)Cl (ring opening)

Start (Å)
C 0.80 -1.32 0.72
C -0.28 -0.27 0.46
N -1.53 -0.93 0.26
O -0.36 0.62 1.60
O 0.29 1.87 1.30
O 1.56 1.49 0.69
N 1.34 1.20 -0.64
Cl 1.57 2.60 -1.63
C 0.05 0.55 -0.82
O 0.17 -0.25 -1.92
Br -1.48 1.81 -1.13
H 0.55 -1.83 1.65
H 1.78 -0.87 0.81
H 0.81 -2.05 -0.09
H -2.30 -0.28 0.33
H -1.65 -1.68 0.93
H -0.65 -0.75 -1.98

Saddle point (Å), 2.4 kcal/mol above the start
C 0.78 -1.34 0.72
C -0.27 -0.27 0.46
N -1.53 -0.91 0.25
O -0.30 0.58 1.66
O 0.13 1.86 1.41
O 1.66 1.46 0.59
N 1.33 1.26 -0.62
Cl 1.59 2.60 -1.71
C 0.05 0.56 -0.81
O 0.20 -0.24 -1.90
Br -1.46 1.81 -1.15
H 0.53 -1.84 1.65
H 1.77 -0.90 0.82
H 0.78 -2.06 -0.09
H -2.30 -0.25 0.31
H -1.67 -1.66 0.91
H -0.61 -0.76 -1.97

Product (Å), -8.4 kcal/mol from the start
C 0.93 -1.06 0.75
C -0.29 -0.22 0.45
N -1.43 -1.04 0.17
O -0.66 0.64 1.60
O 0.30 0.83 2.47
O 1.41 2.08 0.18
N 1.19 1.35 -0.78
Cl 1.81 1.86 -2.39
C -0.09 0.64 -0.84
O -0.08 -0.17 -1.93
Br -1.55 1.99 -0.95
H 0.66 -1.80 1.51
H 1.73 -0.45 1.14
H 1.24 -1.57 -0.15
H -2.28 -0.49 0.18
H -1.52 -1.79 0.84
H -0.70 -0.89 -1.72

Bond lengths, start to saddle to product (Å; atoms in order): O5-O6 1.45, 1.78, 2.84